Lowest calculated barriers found (gas phase, no zero-point energy; reactants and products apart; ±0.03 eV)

{
  "reactant": "C[C@]1(F)C=CNC[C@@H]1O",
  "reactions_ev": [
    {
      "product": "C=C1C=CNCC1O.F",
      "barrier": 2.05,
      "reaction_energy": 0.64,
      "type": "loss of hydrogen fluoride"
    },
    {
      "product": "CC1=C(O)CNC=C1.F",
      "barrier": 2.11,
      "reaction_energy": 0.6,
      "type": "loss of hydrogen fluoride"
    },
    {
      "product": "C/C(F)=C/CNCC=O",
      "barrier": 3.24,
      "reaction_energy": 0.91
    },
    {
      "product": "C[C@]1(F)[C@H]2CNC[C@@H]1O2",
      "barrier": 3.77,
      "reaction_energy": 0.96
    },
    {
      "product": "C.OC1CN=CC=C1F",
      "barrier": 3.81,
      "reaction_energy": 1.06,
      "type": "loss of methane"
    },
    {
      "product": "CC(F)/C=C\\NCC=O",
      "barrier": 4.17,
      "reaction_energy": 0.82
    },
    {
      "product": "CN/C=C\\C(C)(F)C=O",
      "barrier": 4.73,
      "reaction_energy": 0.72
    }
  ]
}

{
  "reactant": "C=C(C)C1CS1.c1c[nH]cn1",
  "reactions_ev": [
    {
      "product": "CC(C)([C@H]1C=NC=N1)[C@H]1CS1",
      "barrier": 1.89,
      "reaction_energy": -0.39,
      "type": "addition"
    },
    {
      "product": "C[C@H](C[C@@H]1C=NC=N1)[C@@H]1CS1",
      "barrier": 2.15,
      "reaction_energy": -0.33,
      "type": "addition"
    },
    {
      "product": "CC(C)(C1N=CC=N1)C1CS1",
      "barrier": 2.15,
      "reaction_energy": -0.44,
      "type": "addition"
    },
    {
      "product": "C/C(=C/[C@H]1N=CCN1)[C@H]1CS1",
      "barrier": 2.68,
      "reaction_energy": 0.16,
      "type": "addition"
    },
    {
      "product": "C=C(C)[C@]1([C@@H]2N=CCN2)CS1",
      "barrier": 2.68,
      "reaction_energy": 0.09,
      "type": "addition"
    },
    {
      "product": "C[C@H](Cn1ccnc1)[C@@H]1CS1",
      "barrier": 3.1,
      "reaction_energy": -0.85,
      "type": "addition"
    }
  ]
}